Lowest calculated barriers found (gas phase, no zero-point energy; products apart; closed-shell steps only)

reaction, barrier, reaction energy (kcal/mol)
CCC(=O)COP >> C=[O+][PH-].CCC=O  65.3 ± 0.5  61.9 ± 2.1
CCC(=O)COP >> CC.O=C1COP1  88.0 ± 0.5  20.5 ± 0.5
CCC(=O)COP >> CC.O=C=COP  88.2 ± 0.5  39.4 ± 0.5
CCC(=O)COP >> CCCC(=O)OP  91.9 ± 0.5  -18.8 ± 0.5
CCC1C=C(SS)C(C)=CS1 >> CCC1CC(=S=S)C(C)=CS1  46.8 ± 2.1  -4.0 ± 0.8
CCC1C=C(SS)C(C)=CS1 >> CCc1cc(=S)c(C)cs1.S  57.5 ± 0.8  3.3 ± 0.8
CCC1C=C(SS)C(C)=CS1 >> CCC1SC=C(C)C2C1S2=S  60.4 ± 2.2  11.1 ± 0.8
CCC1C=C(SS)C(C)=CS1 >> CC1=C(SS)[C@@H]2[C@H](C)[C@@H]2SC1  68.4 ± 2.1  11.3 ± 0.8
CCC1C=C(SS)C(C)=CS1 >> C/C=C\C=C(\SS)C(C)C=S  69.9 ± 0.8  23.0 ± 0.8
C=C(C)C(F)(NO)OC >> C=O.CC(C)=C(F)NO  54.7 ± 0.6  19.6 ± 0.6
C=C(C)C(F)(NO)OC >> C=C(C)/C(F)=N\O.CO  60.2 ± 0.6  14.6 ± 0.6
C=C(C)C(F)(NO)OC >> C=C(C)/C(F)=N/O.CO  60.2 ± 0.6  9.8 ± 0.6
C=C(C)C(F)(NO)OC >> COC1(F)NOC1(C)C  66.8 ± 0.6  2.0 ± 0.6
C=C(C)C(F)(NO)OC >> C=C(C)C(=O)F.CNO  69.8 ± 0.6  -3.1 ± 0.6
C=C(C)C(F)(NO)OC >> CC1(C)COC1(F)NO  97.0 ± 0.6  -4.5 ± 0.6
CCC1CC(=S)CC(=S)O1 >> C/C=C/CC(=S)CC(=O)S  45.8 ± 0.7  6.6 ± 0.7
CCC1CC(=S)CC(=S)O1 >> CCC1CC(=S)C=C(S)O1  47.2 ± 0.7  -1.3 ± 0.7
CCC1CC(=S)CC(=S)O1 >> CC/C=C/C(=S)CC(=O)S  56.0 ± 0.7  1.9 ± 0.7
CCC1CC(=S)CC(=S)O1 >> CCC1C=C(S)CC(=S)O1  60.3 ± 0.7  3.3 ± 0.7
CCC1CC(=S)CC(=S)O1 >> CC/C=C/C(=S)CC(O)=S  68.8 ± 0.7  6.4 ± 0.7